Loss of methanethiol, calculated barrier and reaction energy (electronic energies, gas phase; products apart; closed-shell steps only)

(barrier, reaction energy; kcal/mol)
- CCC(S)(CC)SC → CCC(=S)CC.CS: 39 ± 1, 18 ± 1
- CSC(N)CC(C)C → CC(C)CC=N.CS: 49 ± 1, 19 ± 1
- CSC(C)(C)N → C=C(C)N.CS: 50 ± 1, 21 ± 1
- CSN(O)/C=C/CF → CS.O=N/C=C/CF: 53 ± 1, 16 ± 1
- CCC(S)(CC)SC → C/C=C(\S)CC.CS: 64 ± 2, 20 ± 1
- CS[C@H]1[C@@H](Br)CP[C@@H]1S → CS.SC1=CC(Br)CP1: 70 ± 1, 17 ± 1
- CS[C@H]1CC[C@@H]1C=O → CS.O=CC1C=CC1: 78 ± 2, 28 ± 1
- CS[C@]1(C)C[C@]1(O)CF → C=C1CC1(O)CF.CS: 88 ± 1, 38 ± 1
- C=CC(O)(CS)B(C)O → C=CC(=O)B(C)O.CS: 93 ± 1, 17 ± 1